Isomers, calculated energies in kJ/mol (electronic energies, gas phase; best shapes found; ±2 kJ/mol)

| isomer | energy |
|---|---|
| CS[C@@H](Br)C[C@H](C)N | 0 |
| CSC(Br)CCCN | 11 |
| C[S+](Br)[CH-]CCCN | 109 |

---

| isomer | energy |
|---|---|
| C=NC(C)/C=C(/C)S | 0 |
| C=CN(C)/C=C(\C)S | 21 |
| C=CN(C)/C=C(/C)S | 23 |
| C=CC(NC)C(=C)S | 32 |
| CC(=S)[C@@H]1[C@H](C)N1C | 40 |
| C=C(S)[C@@H]1[C@H](C)N1C | 55 |

---

| isomer | energy |
|---|---|
| C[Si](C)(Br)C(=O)CN | 0 |
| C[Si](C)(Br)/C(O)=C\N | 19 |
| C[Si](C)(Br)C1(O)CN1 | 64 |
| C[C-](CN)/[O+]=[Si](/C)Br | 125 |

---

| isomer | energy |
|---|---|
| C#CC/C(O[Si](C)(C)C)=[O+]/C | 0 |
| C=C=C/C(O)=[O+]/C[Si](C)(C)C | 95 |
| C#CC/C(O)=[O+]/C[Si](C)(C)C | 124 |